Computed activation energies (electronic energies, gas phase; relative to separate molecules; closed-shell steps only; from a machine-learned potential)

From N#CN1C=CO1.O=CC1=CCO1
- C1=CN(C2=NC3COC3=CO2)O1: barrier 118 ± 4 kJ/mol  ([4+2] cycloaddition)
From CCCC(C)(ON)SCN
- C=N.CCCC(C)(S)ON: barrier 207 ± 3 kJ/mol
- CCC/C(C)=[S+]\CN.N[O-]: barrier 251 ± 9 kJ/mol  (dissociation)
From CC1C=C1CS.CSSN(C)O
- CSSN(O)C[C@@]1(CS)C[C@H]1C: barrier 323 ± 4 kJ/mol  (addition)
From NCS/C=C/CO
- C=N.OCCC=S: barrier 171 ± 2 kJ/mol
- C=CSCN.C=O: barrier 310 ± 9 kJ/mol  (loss of formaldehyde)
From CC(NCN)/C(O)=C/N
- C[C@@H]1NCN[C@]1(O)CN: barrier 242 ± 3 kJ/mol
- C=NC(C)/C(O)=C/N.N: barrier 258 ± 3 kJ/mol  (loss of ammonia)
- CC(NCN)C(=O)C=N.[H][H]: barrier 326 ± 3 kJ/mol  (loss of hydrogen)
- CC(=N)/C(O)=C/N.CN: barrier 331 ± 3 kJ/mol  (loss of methylamine)
From CC(O)(F)C1=NC[OH+][BH2-]1
- C[C@@]1(F)O[C@@]12[BH2-][OH+]CN2: barrier 162 ± 3 kJ/mol
- CC(=O)C1=NC[OH+][BH2-]1.F: barrier 189 ± 3 kJ/mol  (loss of hydrogen fluoride)
- BOC/N=C/C(C)(O)F: barrier 193 ± 3 kJ/mol
- C=C(O)C1=NC[OH+][BH2-]1.F: barrier 240 ± 3 kJ/mol  (loss of hydrogen fluoride)
- CC(O)(F)C1=[NH+]CO[BH2-]1: barrier 244 ± 3 kJ/mol  (hydrogen shift)